Calculated reactions, lowest barriers found (gas phase, electronic energies; relative to the pair in contact; products in contact; from a machine-learned potential)

# C=C(C)C1=CC(=O)OC1=O.CC(=O)[O-]

| product | reaction energy (kcal/mol) | barrier (kcal/mol) | kind |
|---|---|---|---|
| C=C(C)C1=C([O-])OC(=O)C1OC(C)=O | -2.6 ± 0.6 | 3.4 ± 0.6 | addition |
| C=C(C)C1(OC(C)=O)C=C([O-])OC1=O | 9.7 ± 0.6 | 15.7 ± 0.6 | addition |

* * *

# CC(=O)[O-].CCC1=CC(=O)OC1=O

| product | reaction energy (kcal/mol) | barrier (kcal/mol) | kind |
|---|---|---|---|
| CCC1(OC(C)=O)C=C([O-])OC1=O | 5.9 ± 0.5 | 10.8 ± 0.5 | addition |
| CCOC(C)=O.O=C1C=C=C([O-])O1 | 41.7 ± 0.5 | 96.4 ± 0.6 | substitution at carbon |

* * *

# CC(=O)[O-].O=C1C=C(Cc2ccccc2)C(=O)O1

| product | reaction energy (kcal/mol) | barrier (kcal/mol) | kind |
|---|---|---|---|
| CC(=O)OC1(Cc2ccccc2)C=C([O-])OC1=O | 9.8 ± 0.7 | 13.3 ± 0.7 | addition |

* * *

# CC(=O)OC1=CC(=O)OC1=O.CC(=O)[O-]

| product | reaction energy (kcal/mol) | barrier (kcal/mol) | kind |
|---|---|---|---|
| CC(=O)OC(C)=O.O=C1C=C([O-])C(=O)O1 | -12.1 ± 0.6 | 2.6 ± 0.7 | substitution at carbon |
| CC(=O)OC1(OC(C)=O)C=C([O-])OC1=O | 4.6 ± 0.6 | 10.4 ± 0.6 | addition |
| CC(=O)OC1=C([O-])OC(=O)C1OC(C)=O | 8.3 ± 0.6 | 11.2 ± 0.6 | addition |
| C=C([O-])OC1=CC(=O)OC1=O.CC(=O)O | 8.6 ± 0.6 | 12.7 ± 0.6 | hydrogen transfer between molecules |
| CC(=O)OC(=O)/C=C(/OC(C)=O)C(=O)[O-] | 5.2 ± 0.6 | 15.4 ± 0.7 |  |

* * *

# CC(=O)[O-].O=C1C=C(Br)C(=O)O1

| product | reaction energy (kcal/mol) | barrier (kcal/mol) | kind |
|---|---|---|---|
| CC(=O)OC1C(=O)OC([O-])=C1Br | -1.7 ± 0.8 | 2.8 ± 0.8 | addition |
| CC(=O)OC1([O-])OC(=O)C=C1Br | 2.8 ± 0.8 | 5.2 ± 0.8 | addition |
| CC(=O)OC(=O)/C=C(/Br)C(=O)[O-] | -3.1 ± 0.8 | 5.6 ± 0.8 |  |
| CC(=O)OC1=CC(=O)OC1=O.[Br-] | -21.8 ± 0.9 | 10.2 ± 0.8 | substitution at carbon |

* * *

# CC(=O)[O-].O=C1C=C(c2ccncc2)C(=O)O1

| product | reaction energy (kcal/mol) | barrier (kcal/mol) | kind |
|---|---|---|---|
| CC(=O)OC1(c2ccncc2)C=C([O-])OC1=O | 1.5 ± 1.2 | 8.8 ± 1.2 | addition |